[3,3] sigmatropic shift: 12 computed examples (gas phase, no zero-point energy; closed-shell steps only)

barrier in kJ/mol
C=C=C1COC(=O)N=C1OC>>C=c1oc(=O)nc(OC)c1=C  248 ± 3
COC1=C(O)CC(C)N=C=N1>>C=C(O)C1(OC)N=C1/N=C/C  216 ± 3
C=C(O)C(Cl)CN=O>>C=NOC/C(O)=C/Cl  170 ± 2
C=C(O/N=C/C)C(C)=N>>C=C=C(C)NC(C)N=O  252 ± 3
C1=CN2CC=C(C1)C2>>C=C[C@@]12CN=C[C@@H]1C2  125 ± 9
C=C=C(C(C)=O)C(C)(C)C#N>>CC(=O)C#CCN=C=C(C)C  212 ± 3
C=C1CCOC(=C=N)CO1>>C=C1OCCC(=O)CC1=N  134 ± 3
C=C(O)C(Cl)CN=O>>C=NOC/C(O)=C\Cl  158 ± 2
C=COC(N)(Br)C=O>>N/C(Br)=C\OCC=O  156 ± 2
C=C[C@@H](O)[C@@H](C)N=C>>C/C=N/CC/C=C\O  148 ± 2
C=COC(N)(Br)C=O>>N/C(Br)=C/OCC=O  171 ± 2
C=CSC(Br)(Br)C(C)=O>>CC(OCC=S)=C(Br)Br  157 ± 3